[R]CSSC: calculated barriers for 52 substituents R (gas phase, electronic energies; closed-shell steps only; lowest routes found)

R = silyl: CSSC[SiH3] → C=S.[SiH3]CS

barrier, kcal/mol
CSSCC(F)(F)F → C=S.FC(F)(F)CS: 68.1 ± 2.1
CSSCCCO → C=S.OCCCS: 70.2 ± 0.5
CSSC[Si](C)(C)C → C=S.C[Si](C)(C)CS: 70.2 ± 0.6
CSSCO → C=S.OCS: 70.6 ± 0.3
CSSCC(C)(C)C → C=S.CC(C)(C)CS: 70.6 ± 0.6
CSSC[SiH3] → C=S.[SiH3]CS: 70.9 ± 0.4
CCCSSC → C=S.CCCS: 71.0 ± 0.4
CSSC → C=S.CS: 71.0 ± 0.3
CCSSC → C=S.CCS: 71.1 ± 0.4
CSSCC(C)C → C=S.CC(C)CS: 71.1 ± 0.5
CSSCCc1ccccc1 → C=S.SCCc1ccccc1: 71.2 ± 0.8
C=CCCSSC → C=CCCS.C=S: 71.3 ± 0.5
CSSCCC(C)=O → C=S.CC(=O)CCS: 71.3 ± 0.6
CSSCP(C)C → C=S.CP(C)CS: 71.3 ± 0.5
CSSCN(C)C → C=S.CN(C)CS: 71.4 ± 0.5
CSSCc1ccc(Cl)cc1 → C=S.SCc1ccc(Cl)cc1: 71.5 ± 0.8
COC(=O)CSSC → C=S.COC(=O)CS: 71.7 ± 0.6
CSSCCC(=O)O → C=S.O=C(O)CCS: 71.8 ± 0.6
C=C(C)CSSC → C=C(C)CS.C=S: 71.8 ± 0.5
CSSCCF → C=S.FCCS: 71.8 ± 0.4
CSSCC(N)=O → C=S.NC(=O)CS: 71.9 ± 0.5
CSSCN → C=S.NCS: 72.0 ± 0.4
COCCSSC → C=S.COCCS: 72.1 ± 0.5
CC#CCSSC → C=S.CC#CCS: 72.3 ± 0.5
C#CCCSSC → C#CCCS.C=S: 72.3 ± 0.5
C#CCSSC → C#CCS.C=S: 72.3 ± 0.4
CSSCC(=O)O → C=S.O=C(O)CS: 72.5 ± 0.5
CSSCCN → C=S.NCCS: 72.5 ± 0.4
CSSCC(F)F → C=S.FC(F)CS: 72.6 ± 0.5
CSCSSC → C=S.CSCS: 72.6 ± 0.4
COc1ccc(CSSC)cc1 → C=S.COc1ccc(CS)cc1: 72.7 ± 0.8
CSSCc1ccc(N)cc1 → C=S.Nc1ccc(CS)cc1: 72.9 ± 0.8
CSSCC(C)=O → C=S.CC(=O)CS: 72.9 ± 0.5
CSSCCCl → C=S.SCCCl: 72.9 ± 0.4
CSSCOc1ccccc1 → C=S.SCOc1ccccc1: 73.0 ± 0.8
CSSCc1ccc(C)cc1 → C=S.Cc1ccc(CS)cc1: 73.0 ± 0.8
CSSCc1ccccc1 → C=S.SCc1ccccc1: 73.0 ± 0.7
CSSCCC#N → C=S.N#CCCS: 73.1 ± 0.5
CSSCc1ccc(F)cc1 → C=S.Fc1ccc(CS)cc1: 73.1 ± 0.8
CSSCc1cccs1 → C=S.SCc1cccs1: 73.1 ± 0.6
CSSCc1ccncc1 → C=S.SCc1ccncc1: 73.2 ± 0.7
CSSCc1ccco1 → C=S.SCc1ccco1: 73.4 ± 0.7
CSSCC=O → C=S.O=CCS: 73.5 ± 0.4
CSSCc1ccc(C(F)(F)F)cc1 → C=S.FC(F)(F)c1ccc(CS)cc1: 73.5 ± 1.0
CSSCCl → C=S.SCCl: 73.6 ± 0.4
COCSSC → C=S.COCS: 73.9 ± 0.4
CSSCOC(F)(F)F → C=S.FC(F)(F)OCS: 74.0 ± 0.7
CSSCBr → C=S.SCBr: 74.3 ± 0.3
CSSCF → C=S.FCS: 74.4 ± 0.4
CSSCS(C)(=O)=O → C=S.CS(=O)(=O)CS: 74.6 ± 0.6
CSSCC#N → C=S.N#CCS: 74.7 ± 0.4
CSSCOC(C)=O → C=S.CC(=O)OCS: 74.9 ± 0.6